Computed reactions, easiest found (electronic energies, gas phase; relative to separate molecules; products apart, ions in contact; from a machine-learned potential)

Reactions of C[C@@H](C(=O)F)[C@](C)(S)Br
1. C[C-]([SH+]Br)C(C)C(=O)F; reaction energy +26.9 ± 0.6 kcal/mol; activation energy 37.8 ± 0.6 kcal/mol  ([1,2] shift of a group)
2. Br.CC(=S)C(C)C(=O)F; reaction energy +15.0 ± 0.7 kcal/mol; activation energy 43.4 ± 0.6 kcal/mol  (loss of hydrogen bromide)
3. Br.C=C(S)C(C)C(=O)F; reaction energy +18.6 ± 0.6 kcal/mol; activation energy 43.5 ± 0.7 kcal/mol  (loss of hydrogen bromide)
4. C[C@H]1C(=O)S[C@]1(C)Br.F; reaction energy +10.4 ± 0.6 kcal/mol; activation energy 43.8 ± 0.6 kcal/mol  (loss of hydrogen fluoride)
5. C[C@H]1[C@@](O)(F)S[C@]1(C)Br; reaction energy +11.8 ± 0.6 kcal/mol; activation energy 48.4 ± 0.6 kcal/mol
6. C/C=C(/O)F.CC(=S)Br; reaction energy +40.6 ± 0.6 kcal/mol; activation energy 50.5 ± 0.6 kcal/mol
7. CC(=C=O)C(C)(S)Br.F; reaction energy +29.9 ± 0.6 kcal/mol; activation energy 61.1 ± 0.6 kcal/mol  (loss of hydrogen fluoride)
8. C/C=C(/O)F.C=C(S)Br; reaction energy +49.2 ± 0.6 kcal/mol; activation energy 70.7 ± 0.6 kcal/mol
9. CC(=S)Br.CCC(=O)F; reaction energy +15.9 ± 0.6 kcal/mol; activation energy 83.4 ± 0.7 kcal/mol

---

Reactions of C#CSC1=CC(C)([SiH3])ON1
1. C#CSC(=N)/C=C(/C)O[SiH3]; reaction energy -67.5 ± 0.7 kcal/mol; activation energy 26.8 ± 0.7 kcal/mol
2. C=C=[S+]C1=CC(C)([SiH3])O[N-]1; reaction energy +25.1 ± 2.1 kcal/mol; activation energy 41.9 ± 2.1 kcal/mol  ([1,5] hydrogen shift)

---

Reactions of C=C=C(Cl)C(=C)C
1. C=C1CC(C)=C1Cl; reaction energy -8.9 ± 0.5 kcal/mol; activation energy 33.9 ± 0.5 kcal/mol  (ring closure (ring of 4))
2. C#CC(Cl)=C(C)C; reaction energy -0.7 ± 0.5 kcal/mol; activation energy 49.5 ± 0.5 kcal/mol  ([1,5] hydrogen shift)

---

Reactions of C=CC(C)(O)P(C)Cl
1. C/C=C(/C)O.C=PCl; reaction energy +23.4 ± 0.6 kcal/mol; activation energy 45.2 ± 0.6 kcal/mol
2. C=CC(C)(O)P=C.Cl; reaction energy +44.4 ± 0.6 kcal/mol; activation energy 60.8 ± 0.6 kcal/mol  (loss of hydrogen chloride)
3. CC(=O)C(C)P(C)Cl; reaction energy -15.3 ± 0.6 kcal/mol; activation energy 64.4 ± 0.6 kcal/mol
4. C=CC(=C)P(C)Cl.O; reaction energy +13.8 ± 0.6 kcal/mol; activation energy 70.5 ± 0.6 kcal/mol  (loss of water)
5. C[C@@H]1O[C@@]1(C)P(C)Cl; reaction energy +9.4 ± 0.6 kcal/mol; activation energy 73.2 ± 0.6 kcal/mol
6. C.C=CC(=O)P(C)Cl; reaction energy +12.1 ± 0.6 kcal/mol; activation energy 93.0 ± 0.6 kcal/mol  (loss of methane)

---

Reactions of COCC(C)(O)[SiH2]SC
1. COCC(C)([SiH2]O)SC; reaction energy -17.6 ± 0.6 kcal/mol; activation energy 44.4 ± 0.7 kcal/mol
2. C=C(C)O.CO[SiH2]SC; reaction energy -16.2 ± 0.6 kcal/mol; activation energy 47.0 ± 0.7 kcal/mol
3. COC[C@@H](C)[Si@H](O)SC; reaction energy -46.0 ± 0.6 kcal/mol; activation energy 49.0 ± 0.6 kcal/mol
4. COCC(C)=O.C[SH+][SiH2-]; reaction energy +62.4 ± 0.6 kcal/mol; activation energy 60.3 ± 0.6 kcal/mol
5. COCC(C)([OH2+])[SiH-]SC; reaction energy +51.7 ± 0.6 kcal/mol; activation energy 64.1 ± 0.6 kcal/mol  ([1,3] hydrogen shift)
6. C=C(COC)[SiH2]SC.O; reaction energy +13.4 ± 0.6 kcal/mol; activation energy 70.6 ± 0.6 kcal/mol  (loss of water)
7. C=S.COCC(C)(O)[SiH3]; reaction energy +50.3 ± 0.6 kcal/mol; activation energy 79.0 ± 0.7 kcal/mol
8. COC.CS[SiH2]C(C)=O; reaction energy +17.7 ± 0.6 kcal/mol; activation energy 98.8 ± 0.6 kcal/mol

---

Reactions of CC(F)S.CCNC(N)F
1. CC(F)[S-].CCNC=[NH2+].F; reaction energy -2.5 ± 0.7 kcal/mol; activation energy 3.6 ± 0.7 kcal/mol  (loss of hydrogen fluoride)

---

Reactions of CC[C@@](O)(Cl)[C@@H]1CO1
1. CCC(=O)C1CO1.Cl; reaction energy +8.4 ± 0.6 kcal/mol; activation energy 33.0 ± 0.6 kcal/mol  (loss of hydrogen chloride)
2. OC[C@@H]1CC[C@@]1(O)Cl; reaction energy -8.8 ± 0.6 kcal/mol; activation energy 82.7 ± 0.6 kcal/mol
3. C1CO1.CCC(=O)Cl; reaction energy +10.0 ± 0.6 kcal/mol; activation energy 89.5 ± 0.6 kcal/mol

---

Reactions of NN1C(=O)ON1O
1. N/N=N/O.O=C=O; reaction energy -57.8 ± 0.5 kcal/mol; activation energy 17.5 ± 0.5 kcal/mol  (retro-[2+2] cycloaddition)
2. NNC(=O)ON=O; reaction energy -31.8 ± 0.5 kcal/mol; activation energy 27.3 ± 2.1 kcal/mol
3. NN=C=O.O=NO; reaction energy -7.4 ± 0.5 kcal/mol; activation energy 28.5 ± 0.6 kcal/mol  (retro-[2+2] cycloaddition)
4. NNN=O.O=C=O; reaction energy -52.0 ± 0.5 kcal/mol; activation energy 28.7 ± 0.5 kcal/mol  (loss of carbon dioxide)